Calculated reaction energies (electronic energies, gas phase; relative to the pair in contact; products in contact; machine-learned potential, ±2 kcal/mol)

reaction, reaction energy (kcal/mol)
CC(=O)CC=[N+]=[N-].O=N[O-] >> CC(=O)CC=O.N#N.[N-]=O  -11.9
CC(=O)CC=[N+]=[N-].O=N[O-] >> C=C[N+]#N.CC(=O)[O-].[N-]=O  +8.6